Calculated relative energies of isomers, eV (gas phase, electronic energies; best shapes found; from a machine-learned potential)

isomer,energy
C/C(F)=C(\N)C=N,0.00
C/C(F)=C1\NC1N,1.41 ± 0.02
C/C(F)=C(\[NH-])C=[NH2+],1.45 ± 0.09